Calculated reactions (electronic energies, gas phase; relative to separate molecules; products apart, ions in contact; closed-shell steps only)

reactant: C/C(=[CH:1]\C)[NH:2]C(CCN)[CH:3]=[O:4]
product: CC1=[N:2][C@H](CCN)[CH2:3][O:4][C@H:1]1C
bonds: broken N2-H5; formed C1-O4, C3-H5
barrier: 75.9 ± 0.8 kcal/mol
reaction energy: -7.0 ± 0.8 kcal/mol

---

reactant: CS/[CH:1]=[CH:2]/CCl.N[NH2:3]
product: CS[CH:1]([CH2:2]CCl)[NH:3]N
bonds: broken N3-H4; formed C1-N3, C2-H4
barrier: 44.6 ± 0.6 kcal/mol
reaction energy: -22.5 ± 0.6 kcal/mol

reactant: CS/[CH:1]=[CH:2]/CCl.N[NH2:3]
product: CS[CH2:1][CH:2](CCl)[NH:3]N
bonds: broken N3-H4; formed C1-H4, C2-N3
barrier: 45.1 ± 0.6 kcal/mol
reaction energy: -22.4 ± 0.6 kcal/mol

---

reactant: CCC1=[C:1]=C([SH:2])C=C1
product: CCC1=[CH:1]C(=[S:2])C=C1
bonds: broken S2-H3; formed C1-H3
barrier: 14.9 ± 2.1 kcal/mol
reaction energy: -67.1 ± 2.1 kcal/mol

---

reactant: C[O:3]O.C[Si](C)(C)/C=C/[CH2:1][Cl:2]
product: C[Si](C)(C)/C=C/[CH2:1][O+:3](C)O.[Cl-:2]
bonds: broken C1-Cl2; formed C1-O3
barrier: 42.2 ± 0.8 kcal/mol
reaction energy: 20.4 ± 0.8 kcal/mol

reactant: C[Si:2](C)(C)/[CH:1]=C/CCl.O[O:4][CH3:3]
product: C[Si:2](C)(C)[O:4]O.ClC/C=[CH:1]/[CH3:3]
bonds: broken C1-Si2, C3-O4; formed C1-C3, Si2-O4
barrier: 81.5 ± 0.8 kcal/mol
reaction energy: -32.3 ± 0.8 kcal/mol

---

reactant: CCC(=[O:1])[O:2][CH:3](CNC)[CH3:4]
product: CCC([OH:1])=[O:2].CNC[CH:3]=[CH2:4]
bonds: broken O2-C3, C4-H5; formed O1-H5
barrier: 51.6 ± 0.7 kcal/mol
reaction energy: 19.1 ± 0.7 kcal/mol

reactant: CCC(=[O:1])[O:2][CH:3](C)[CH2:4]NC
product: CCC([OH:1])=[O:2].CN/[CH:4]=[CH:3]\C
bonds: broken O2-C3, C4-H5; formed O1-H5
barrier: 55.1 ± 0.7 kcal/mol
reaction energy: 13.3 ± 0.7 kcal/mol

reactant: CNCC(C)OC([CH2:1]C)=[O:2]
product: CNCC(C)O/C(=[CH:1]\C)[OH:2]
bonds: broken C1-H3; formed O2-H3
barrier: 75.5 ± 0.7 kcal/mol
reaction energy: 28.9 ± 0.7 kcal/mol

reactant: CNCC(C)[O:3][C:2](=O)[CH2:1]C
product: CNCC(C)[OH:3].C[CH:1]=[C:2]=O
bonds: broken C1-H4, C2-O3; formed O3-H4
barrier: 76.1 ± 0.7 kcal/mol
reaction energy: 39.6 ± 0.7 kcal/mol

reactant: CC[C:1](=[O:2])[O:3][CH:4](C)CNC
product: CC[C:1][OH:2].CNC[C:4](C)=[O:3]
bonds: broken C1-O3, C4-H5; formed O2-H5
barrier: 106.7 ± 0.7 kcal/mol
reaction energy: 78.5 ± 0.7 kcal/mol

---

reactant: CC([CH:3](C)[NH:2][CH3:1])=[C:4](C)C
product: C/C(=[CH:3]\C)[CH:4](C)C.[CH2:1]=[NH:2]
bonds: broken C1-H5, N2-C3; formed C4-H5
barrier: 49.6 ± 0.6 kcal/mol
reaction energy: 16.6 ± 0.6 kcal/mol